Calculated reactions, lowest barriers found (gas phase, electronic energies; reactants and products apart; ±2 kcal/mol)

Reactant: CC1CN2SC=C12.O=CC1=NOO1
Product: CC1CN2[S+]3[CH-]C123.O=CC(=O)N=O
Barrier: 15.0 kcal/mol
Reaction energy: -43.1 kcal/mol